Lowest calculated barriers found (gas phase, electronic energies; products apart, ions in contact; from a machine-learned potential, ±0.6 kcal/mol)

reaction, barrier, reaction energy (kcal/mol)
CC(N)(O)/C(O)=C\O >> C/C(N)=C(/O)C=O.O  27.9  -3.9
CC(N)(O)/C(O)=C\O >> C/C(O)=C(/O)C=O.N  29.1  0.2
CC(N)(O)/C(O)=C\O >> C.N/C(O)=C(/O)C=O  62.9  2.5
CC(N)(O)/C(O)=C\O >> C[C@](N)(O)[C@H](O)C=O  68.9  -8.8
C=C(SC)C(N)(N)Br >> C=C(SC)C(N)=[NH2+].[Br-]  5.5  -16.9
C=C(SC)C(N)(N)Br >> C#CC(N)(N)Br.CS  83.1  40.2
NC1ON=C1[SiH2]O >> N/C=C(/N=O)[SiH2]O  15.5  -2.0
NC1ON=C1[SiH2]O >> N#C[SiH2]O.NC=O  33.1  -57.5
NC1ON=C1[SiH2]O >> N=C(C=O)[SiH](N)O  56.8  -71.3
CN1NC[C@H](O)[C@H]1[C@@H](N)O >> CN1NC[C@H](O)[C@H]1C=O.N  43.0  14.1
CN1NC[C@H](O)[C@H]1[C@@H](N)O >> CN1NC[C@H](O)[C@H]1C=N.O  55.2  14.0
CN1NC[C@H](O)[C@H]1[C@@H](N)O >> C[NH+]1N[CH-]C(O)C1C(N)O  71.0  57.8
CN1NC[C@H](O)[C@H]1[C@@H](N)O >> CN1NCC(O)/C1=C/N.O  71.8  12.9
CN1NC[C@H](O)[C@H]1[C@@H](N)O >> CN1NCC(O)/C1=C\O.N  73.1  18.1
CN1NC[C@H](O)[C@H]1[C@@H](N)O >> C=N[C@H]([C@@H](N)O)[C@@H](O)CN  74.3  -13.5
CN1NC[C@H](O)[C@H]1[C@@H](N)O >> CN(CC(N)O)NCC=O  95.5  10.7